Computed activation energies (gas phase, electronic energies; relative to separate molecules; closed-shell steps only)

reaction, barrier (kJ/mol)
C[C@H](CF)[C@@H](N)CO>>C=C(C)C(N)CO.F,263 ± 2
C[C@H](CF)[C@@H](N)CO>>CC(/C=C\O)CF.N,316 ± 2
C[C@H](CF)[C@@H](N)CO>>C=C(N)C(C)CF.O,321 ± 2
C[C@H](CF)[C@@H](N)CO>>C=O.CC(CN)CF,423 ± 2
C[C@H](CF)[C@@H](N)CO>>CCCF.N=CCO,439 ± 2
CC/C(O)=C(/S)CPN>>C=C(S)C(O)CC.N=P,173 ± 3
CC/C(O)=C(/S)CPN>>CCC(=O)C(=S)CPN.[H][H],258 ± 3
CC/C(O)=C(/S)CPN>>CC/C(O)=C(/S)C=P.N,265 ± 3
C[C@H]1N=NC[C@H](N)N1>>CC(N)/N=N\CC=N,240 ± 2
C[C@H]1N=NC[C@H](N)N1>>C=NNC(C)/N=C\N,290 ± 3
CC1=N/C(=N\CON)C1=O>>CC(=N)C(=O)C1=NCON1,149 ± 3
CC1=N/C(=N\CON)C1=O>>C=NC1N=C(C)C1=O.N=O,227 ± 3
CC1=N/C(=N\CON)C1=O>>CC1=N/C(=N\C=O)C1=O.N,239 ± 3
CC1=N/C(=N\CON)C1=O>>C=C1N/C(=N\CON)C1=O,349 ± 3
C=C(O)C(C)(C)OF>>COC1(C)CC1=O.F,139 ± 3
C=C(O)C(C)(C)OF>>CC1(C)OC1(O)CF,171 ± 9
C=C(O)C(C)(C)OF>>C=C(O)C(C)(F)OC,185 ± 3
CC(=O)[S+](C)CC(=O)O>>CSCC(=[OH+])OC(C)=O,70 ± 3
C/N=C/N(OC)SC>>C=O.CN/C=N\SC,133 ± 2
C=CSC(=C/C)/N=C\Cl>>Cl.[C-]#[N+]/C(=C\C)SC=C,155 ± 3
N=CCC1=CN1.S=c1nc[nH]o1>>N=CC[C@]1([C@]2(S)N=CNO2)C=N1,38 ± 4
N=CCC1=CN1.S=c1nc[nH]o1>>N=CC[C@]1(C=N)S[C@@]12N=CNO2,62 ± 4
CC(=O)/C(=C\N)C(C)C>>C/C(O)=C(/C=N)C(C)C,38 ± 3
CC(=O)/C(=C\N)C(C)C>>CC(=O)C(C=N)C(C)C,330 ± 3
C=C=C1CC(=O)C(O)C1>>C=C[C@]12CC(=O)[C@@]1(O)C2,283 ± 2
C=C=C1CC(=O)C(O)C1>>C=C=C(C)CC(=O)C=O,391 ± 2
C=C(/C=C\C)/C(C)=C\C>>C=C/C=C(C)/C(C)=C\C,155 ± 2
C=C(/C=C\C)/C(C)=C\C>>C=C/C(C)=C(C)\C=C/C,263 ± 8
C=C(/C=C\C)/C(C)=C\C>>C=C/C=C(C)\C(C)=C/C,273 ± 2